Isomers by computed energy, kcal/mol (electronic energies, gas phase; best shapes found; ±0.6 kcal/mol)

C=C(BS)C(=N)OP(N)Cl < C=C(BS)C(N[O-])=P(=[NH2+])Cl < C=C(BS)C1(P(N)Cl)NO1
0, 58, 69

O=C1SC1[Si]1(Br)COC1 < O=C1OC[SiH](CBr)C1=S < O=C(Br)C1S[Si]12COC2 < O/C(Br)=C1/S[Si]12COC2 < O=C(Br)C(=S)[SiH]1COC1 < O=C(Br)C(S)=[Si]1COC1
0, 4, 8, 31, 35, 40